Reactions found by calculation (gas phase, no zero-point energy; products apart; machine-learned potential, ±0.8 kcal/mol)

O=S(O)([O:2][CH2:1]c1occ[cH:4]1)=[O:3]>>O=S(O)(=[O:2])[O:3][CH:4]1C=COC1=[CH2:1]
broken C1–O2; formed O3–C4
barrier 33.6 kcal/mol, energy change 16.7 kcal/mol

O=[S:2](=O)([O:1]Cc1ccco1)[OH:3]>>O=[S:2](=O)=[O:3].c1coc(C[OH:1])c1
broken O1–S2, O3–H4; formed O1–H4
barrier 38.7 kcal/mol, energy change 28.8 kcal/mol

O=S(=O)([O:1]Cc1ccco1)[OH:2]>>O=S([O-])([OH+:1]Cc1ccco1)=[O:2]
broken O2–H3; formed O1–H3
barrier 38.8 kcal/mol, energy change 15.2 kcal/mol

O=S(=O)(OC[c:2]1cc[cH:3]o1)[OH:1]>>O=S1(=O)OC[C@@H:2]2C=C[C@H:3](O2)[O:1]1
broken O1–H4; formed O1–C3, C2–H4
barrier 84.5 kcal/mol, energy change 75.5 kcal/mol